Calculated reactions (electronic energies, gas phase; relative to separate molecules; closed-shell steps only)

CBC(Cl)CC

| product | barrier (kcal/mol) |
|---|---|
| CCC(C)BCl | 27 ± 1 |
| CCCB(C)Cl | 28 ± 1 |
| C=CC.CBCl | 34 ± 1 |
| BC.C/C=C/Cl | 34 ± 1 |
| CB/C=C\C.Cl | 56 ± 1 |
| CBCCCCl | 79 ± 1 |

C=C[C@H](F)[C@@H]([SiH2]C)SC

| product | barrier (kcal/mol) |
|---|---|
| C=C/C=C(/[SiH2]C)SC.F | 54 ± 1 |
| CS[C@H]1[C@@H](F)CC[Si@H]1C | 62 ± 1 |
| C/C=C/F.C/[SiH]=C/SC | 68 ± 1 |
| C=C=CC([SiH2]C)SC.F | 70 ± 1 |
| C=C[C@H](F)C[Si@H](C)SC | 72 ± 1 |
| CS[C@H]1[C@@H](F)CC[Si@@H]1C | 73 ± 1 |

CC(N)(OO)[SiH2]CN

| product | barrier (kcal/mol) |
|---|---|
| CC(N)=O.NC[SiH2]O | 29 ± 1 |
| C/C(N)=[SiH]\CN.OO | 60 ± 1 |

COCCC1(S)CO1

| product | barrier (kcal/mol) |
|---|---|
| COCCC(=S)CO | 35 ± 1 |
| COCCC(S)C=O | 47 ± 2 |
| COC/C=C(\S)CO | 56 ± 1 |
| COC/C=C(/S)CO | 59 ± 1 |
| CCOC.S=C1CO1 | 87 ± 1 |

C=C(SC)C(C)CCF

| product | barrier (kcal/mol) |
|---|---|
| C/C=C(/C)SC.C=CF | 60 ± 1 |
| C=CC(C)C(=C)SC.F | 65 ± 1 |
| C=CC(C)CCF.C=S | 82 ± 2 |
| C.C=C1SC1(C)CCF | 85 ± 2 |
| C=C=C(C)CCF.CS | 85 ± 1 |
| C#CSC.CCCCF | 117 ± 1 |

COC([SiH3])CN

| product | barrier (kcal/mol) |
|---|---|
| CO[SiH2]CCN | 59 ± 1 |
| COC1CN[SiH2]1.[H][H] | 63 ± 1 |
| C=C([SiH3])OC.N | 65 ± 1 |
| CO.N/C=C/[SiH3] | 68 ± 1 |
| COC(N)C[SiH3] | 100 ± 1 |

O=C1PC=C1O.OCSC(F)S

| product | barrier (kcal/mol) |
|---|---|
| O=C1PCC1=[OH+].OCSC(F)[S-] | 39 ± 2 |
| O=C/C(O)=C\POCSC(F)S | 45 ± 1 |

C=C(Cl)C(Br)CC

| product | barrier (kcal/mol) |
|---|---|
| CC/C=C(/Cl)CBr | 49 ± 2 |
| Br.C=C(Cl)/C=C\C | 58 ± 2 |
| C/C(Cl)=C\Br.C=C | 61 ± 1 |
| C=C(Cl)C(C)CBr | 71 ± 1 |
| C=C=C(Br)CC.Cl | 75 ± 1 |
| C#CC(Br)CC.Cl | 76 ± 1 |

C[SiH2]C(F)=S.O=C/N=C1/CS1

| product | barrier (kcal/mol) |
|---|---|
| C[Si@H](O/C=N\[C@@H]1CS1)C(F)=S | 18 ± 1 |

NC[C@]12CC[C@H](CO1)C2=S

| product | barrier (kcal/mol) |
|---|---|
| S[C@@]12NC[C@@]13CC[C@@H]2CO3 | 53 ± 1 |
| NCC1(C=S)CC=CCO1 | 64 ± 1 |
| NCC1=CCC(C=S)CO1 | 65 ± 1 |
| N/C=C1\CCC(CO)C1=S | 71 ± 1 |
| NCC12CCC(=C1S)CO2 | 88 ± 1 |

CC1=C(O)N(C)C=CN1

| product | barrier (kcal/mol) |
|---|---|
| CC1=C([O-])[NH+](C)C=CN1 | 36 ± 1 |
| CC1NC=CN(C)C1=O | 45 ± 1 |
| CC1=C([O-])N(C)CC=[NH+]1 | 87 ± 1 |

C[C@H]1O[C@@H](S)N1O

| product | barrier (kcal/mol) |
|---|---|
| CC(O)N(O)C=S | 40 ± 1 |
| C/C=N/O.O=CS | 45 ± 1 |
| CC=O.O/N=C/S | 51 ± 1 |